Calculated reaction energies (electronic energies, gas phase; products apart, ions in contact; closed-shell steps only; machine-learned potential)

C[N:1]1[C:2]2=C[C:3]12C=[S:4] → C[N:1]=[C:2]=C[C:3]1=C[S:4]1 (rearrangement): broken N1–C3, C2–C3; formed C3–S4; reaction energy -31.7 ± 0.5 kcal/mol

S=C[C:3]12C=[C:2]1N2[CH3:1] → S=C[C:3]1=C[CH:2]2N1[CH2:1]2 (rearrangement): broken C1–H4, C2–C3; formed C1–C2, C2–H4; reaction energy -37.2 ± 0.5 kcal/mol

CN1[C:1]2=C[C:2]12[CH:3]=S → CN1[CH:1]=C[C:2]1=[C:3]=S (rearrangement): broken C1–C2, C3–H4; formed C1–H4; reaction energy -39.1 ± 0.5 kcal/mol

S=CC12C(=[CH:2]1)N2[CH3:1] → S=CC12[C-]([N+]1=[CH2:1])[CH2:2]2 ([1,4] hydrogen shift): broken C1–H3; formed C2–H3; reaction energy 2.8 ± 0.5 kcal/mol


C[SiH2][C@:1]1(Cl)[CH2:2][C@H:3]1[C@H](C)N → C[SiH2]/[C:1](Cl)=[C:3](/C(C)N)[CH3:2] (rearrangement): broken C1–C2, C3–H4; formed C2–H4; reaction energy -7.1 ± 0.6 kcal/mol

C[SiH2][C@]1(Cl)C[C@H]1[C@H:1]([CH3:2])[NH2:3] → C[SiH2][C@]1(Cl)C[C@H]1[CH:1]=[NH:3].[CH4:2] (loss of methane): broken C1–C2, N3–H4; formed C2–H4; reaction energy 16.3 ± 0.6 kcal/mol


C=CC[NH2+:1][C:2](C)(C)[CH3:3] → C=CC[NH+:1]=[C:2](C)C.[CH4:3] (loss of methane): broken N1–H4, C2–C3; formed H4–C3; reaction energy 9.9 ± 0.6 kcal/mol

C[C:2](C)([NH2+]CC=[CH2:1])[CH3:3] → C[C:2]1(C)[NH2+]C[CH-][CH2:1]1.[CH3+:3] (fragmentation): broken C2–C3; formed C1–C2; reaction energy 69.8 ± 2.1 kcal/mol


N=CC1=[CH:1][CH2:2]C(C(O)Cl)=N1 → N=CC1=NC(C(O)Cl)=[CH:2][CH2:1]1 ([1,5] hydrogen shift): broken C2–H3; formed C1–H3; reaction energy 2.7 ± 0.7 kcal/mol

N=CC1=C[CH2:1][C:2](C(O)Cl)=N1 → N=CC1=N[C@H:2]([C@@H](O)Cl)[CH:1]=C1 ([1,5] hydrogen shift): broken C1–H3; formed C2–H3; reaction energy 2.2 ± 0.7 kcal/mol

N=CC1=CCC([CH:1]([OH:2])[Cl:3])=N1 → N=CC1=CCC([CH:1]=[O:2])=N1.[ClH:3] (loss of hydrogen chloride): broken C1–Cl3, O2–H4; formed Cl3–H4; reaction energy 11.0 ± 0.7 kcal/mol

N=CC1=[CH:1]C[C:2](C(Cl)[OH:3])=N1 → N=CC1=N[C@@:2]2(C[CH2:1]1)[C@H](Cl)[O:3]2 (rearrangement): broken O3–H4; formed C1–H4, C2–O3; reaction energy 14.1 ± 0.7 kcal/mol